Loss of methylamine, calculated barrier and reaction energy (gas phase, electronic energies; products apart; closed-shell steps only)

barrier, reaction energy in kcal/mol
CN[C@H](O)[C@H](C)/C(C)=C/CO | C/C(=C\CO)C(C)C=O.CN | 39.1 ± 0.8 | 13.1 ± 0.8
CNC1C(C)=C1O[SiH3] | C=C1C=C1O[SiH3].CN | 56.0 ± 0.6 | 25.4 ± 0.6
CN[C@H]1N[C@@H]1C | CC1C=N1.CN | 56.7 ± 0.4 | 29.6 ± 0.4
C=C[Si@](C)(OC)[C@](C)(N)OC | C=C[Si](C)(OC)C(C)=O.CN | 69.8 ± 0.8 | 9.0 ± 0.8
C=NB(N)C(C)(COC)NC | C=NB(N)C(=C)COC.CN | 74.5 ± 0.8 | 15.8 ± 0.8
CC(C#N)(CN)CN | C/C(C#N)=C/N.CN | 77.8 ± 2.1 | 15.7 ± 0.6
N=C=C=C(O)CN | CN.N=C=C=C=O | 87.6 ± 0.5 | 4.7 ± 0.5
CN1CC1(O)CN | CN.CN1CC1=O | 103.6 ± 0.5 | 22.5 ± 0.5